Calculated reactions (electronic energies, gas phase; relative to separate molecules)

From C#CC(=C)O.SC1=CC1Br

| product | barrier (eV) |
|---|---|
| C=C(O)C(=C)[C@H]1C(=S)[C@H]1Br | 0.83 ± 0.03 |
| C#CC(=O)C[C@]1(S)C[C@H]1Br | 0.85 ± 0.03 |
| OC1=C=C[C@H]2[C@H](Br)[C@@]2(S)C1 | 0.88 ± 0.03 |
| C#C[C@](C)(O)[C@H]1C(=S)[C@@H]1Br | 0.95 ± 0.03 |
| OC1=C=C[C@H]2[C@@H](Br)[C@@]2(S)C1 | 1.00 ± 0.03 |
| C=C(O)/C=C/[C@H]1C(=S)[C@@H]1Br | 1.23 ± 0.03 |
| C#C[C@](C)(O)SC1=C[C@H]1Br | 1.27 ± 0.09 |
| C=C=C(O)CSC1=CC1Br | 1.31 ± 0.03 |